Calculated barriers (electronic energies, gas phase; relative to separate molecules; machine-learned potential)

product, barrier (kJ/mol)

From C[C@]12OCNN[C@H]1S2
CC1OCNNC1=S	163 ± 2
CC1NNCOC1=S	206 ± 2
CC1(S)C=NNCO1	242 ± 2

---

From C/C(Br)=C1/CCC1(N)NN
CC#CCC/C(N)=[NH+]/N.[Br-]	160 ± 3
Br.C=C=C1CCC1(N)NN	269 ± 3
C[C@H](Br)[C@]12CC[C@@]1(N)N2N	289 ± 3

---

From [S-]CC1CC1
[CH2-]C1CSC1	202 ± 2
SC[C-]1CC1	228 ± 2
C=CCC[S-]	263 ± 8
S[CH-]C1CC1	265 ± 2
C=CC=C.[SH-]	268 ± 8
[CH2-]C/C=C/S	326 ± 2

---

From N=CN1CC1N.O=c1nno[nH]1
N=CN1CC1N.Oc1nnon1	-24 ± 4

---

From C=N/C=C(\C)N.FC(Cl)Br
C=N[C@H](C(C)=[NH2+])[C@H](F)Cl.[Br-]	185 ± 3
C/N=C/[C@](C)(N)[C@@](F)(Cl)Br	211 ± 3

---

From C=C1[C@H]2CC=C[C@H]2NN1O
C=C1N=N[C@@H]2C=CC[C@H]12.O	104 ± 3
C=C(N=O)[C@H]1CC=C[C@H]1N	163 ± 3
C=C1[C@H]2CC[C@H]3ON1N[C@H]32	261 ± 3
C=C1[C@H]2C[C@@H]3C[C@H]2NN1O3	322 ± 3
C=C[C@H]1CC=C[C@H]1NN=O	371 ± 3